Hydrogen shift: 12 computed examples (gas phase, no zero-point energy; closed-shell steps only)

(barrier; kJ/mol)
CC12C=CC(=C1)NC2>>CC12C=C[C-](C1)[NH+]=C2  154 ± 9
C=C1CC12[BH2-][O+]=CO2>>C=C1CC12BOCO2  163 ± 2
C[C@@H]1NN=C[C@H]1C(C)(C)F>>CC1[NH2+][N-]C=C1C(C)(C)F  248 ± 3
F[C@@]12CC[C@@H](NO1)[SiH2]2>>F[C@@]12CC[C@@H](N[OH+]1)[SiH-]2  255 ± 2
CC(=S)C1=NN(C)[SiH2]C1O>>CC(=S)C1=C(O)[SiH2][NH+](C)[N-]1  267 ± 3
CCOC1=CN(S)C(C)O1>>CCOC1[CH-][N+](S)=C(C)O1  275 ± 3
O=C1C(F)=C2CC1CN2>>O=C1[C@@H](F)C2=[NH+][CH-][C@H]1C2  276 ± 9
O=C=NC1=NOCC1>>O=C=NC1=CC[OH+][N-]1  300 ± 2
ClCOC1=CNOC1>>ClCOC1=C[NH2+]O[CH-]1  309 ± 2
CCC(C)c1ccc(N)cc1>>CCC(C)C1=CCC(=N)C=C1  342 ± 3
Nc1ccc(CC(=O)S)cc1>>NC1=CC/C(=C\C(=O)S)C=C1  381 ± 3
C=CC1=NCNC1=O>>C=CC1=[NH+]CN=C1[O-]  446 ± 2